Calculated reactions and barriers (electronic energies, gas phase; reactants and products apart; closed-shell steps only; from a machine-learned potential)

CC[C:1]1([Cl:2])CS[NH:3]1 → CC[C:1]1=[N:3]SC1.[ClH:2] (loss of hydrogen chloride): broken C1–Cl2, N3–H4; formed Cl2–H4; barrier 100 ± 2 kJ/mol   reaction energy 34 ± 2 kJ/mol

CC[C:1]1(Cl)[CH2:2][S:3][NH:4]1 → CC[C:1](Cl)=[NH:4].[CH2:2]=[S:3] (retro-[2+2] cycloaddition): broken C1–C2, S3–N4; barrier 255 ± 9 kJ/mol   reaction energy 32 ± 2 kJ/mol

OC=[C:4]=C([SiH3])[O:3][NH:2][CH3:1] → O/C=[CH:4]\C([SiH3])=[O:3].[CH2:1]=[NH:2] (fragmentation): broken C1–H5, N2–O3; formed C4–H5; barrier 138 ± 3 kJ/mol   reaction energy -201 ± 2 kJ/mol

OC=[C:4]=C([SiH3])[O:3][NH:2][CH3:1] → O/C=[CH:4]/C([SiH3])=[O:3].[CH2:1]=[NH:2] (fragmentation): broken C1–H5, N2–O3; formed C4–H5; barrier 139 ± 3 kJ/mol   reaction energy -164 ± 2 kJ/mol

CNOC([SiH3])=[C:1]=C[OH:2] → CNO/C([SiH3])=[CH:1]/C=[O:2] ([1,3] hydrogen shift): broken O2–H3; formed C1–H3; barrier 179 ± 2 kJ/mol   reaction energy -115 ± 2 kJ/mol

OC=C=C([SiH3])[O:3][NH:2][CH3:1] → OC=C=C([SiH3])[OH:3].[CH2:1]=[NH:2] (fragmentation): broken C1–H4, N2–O3; formed O3–H4; barrier 243 ± 2 kJ/mol   reaction energy -67 ± 2 kJ/mol

C[PH:3]C=[C:4]=O.ClC1(Cl)O[C:2]1=[O:1] → C/[P:3]=C\[C:4](=O)[O:1][CH:2]1OC1(Cl)Cl (addition): broken P3–H5; formed O1–C4, C2–H5; barrier 97 ± 3 kJ/mol   reaction energy -95 ± 3 kJ/mol

ClC1=[CH:2]C1=[NH:1].FCC1N[C:4]1=[O:3] → FC[C@H]1N[C@@:4]12[NH:1]C1=C(Cl)[C@@H:2]1[O:3]2 ([4+2] cycloaddition): formed N1–C4, C2–O3; barrier 127 ± 3 kJ/mol   reaction energy 10 ± 3 kJ/mol

N=C1[CH:1]=[C:2]1Cl.O=C1C(CF)[NH:3]1 → N=C1[CH2:1][C@@:2]1(Cl)[N:3]1C(=O)[C@H]1CF (addition): broken N3–H4; formed C1–H4, C2–N3; barrier 166 ± 3 kJ/mol   reaction energy -122 ± 3 kJ/mol

O=C(C1CCC1)[CH:3]1[CH2:1][O:2]1 → O=C(C1CCC1)[CH2:3][CH:1]=[O:2] (rearrangement): broken C1–H4, O2–C3; formed C3–H4; barrier 242 ± 8 kJ/mol   reaction energy -91 ± 2 kJ/mol

C1CC(C([CH:1]2CO2)=[O:2])C1 → C1CC(/C(=[C:1]2/CO2)[OH:2])C1 ([1,3] hydrogen shift): broken C1–H3; formed O2–H3; barrier 299 ± 2 kJ/mol   reaction energy 96 ± 2 kJ/mol

C1CC(C([CH:3]2[CH2:1][O:2]2)=[O:4])C1 → C1CC(/C(=[CH:3]/[CH:1]=[O:2])[OH:4])C1 (rearrangement): broken C1–H5, O2–C3; formed O4–H5; barrier 310 ± 8 kJ/mol   reaction energy -114 ± 2 kJ/mol

O=C([CH:2]1C[O:1]1)[CH:3]1CC[CH2:4]1 → O=C1[C@H:2]2C[O:1][CH2:4]CC[C@H:3]12 (rearrangement): broken O1–C2, C3–C4; formed O1–C4, C2–C3; barrier 344 ± 2 kJ/mol   reaction energy 35 ± 2 kJ/mol

COC1=C[S:1][CH2:2]C(Br)=N1 → CO/C(C=[S:1])=N/C(Br)=[CH2:2] (ring opening): broken S1–C2; barrier 129 ± 3 kJ/mol   reaction energy 77 ± 3 kJ/mol

COC1=[CH:1]S[CH2:2]C(Br)=N1 → COC1=NC(Br)=[CH:2]S[CH2:1]1 ([1,5] hydrogen shift): broken C2–H3; formed C1–H3; barrier 181 ± 3 kJ/mol   reaction energy -40 ± 3 kJ/mol

Br[C:4]1=N[C:3]([O:2][CH3:1])=CSC1 → Br[CH:4]1CSC=[C:3]=N1.[CH2:1]=[O:2] (loss of formaldehyde): broken C1–H5, O2–C3; formed C4–H5; barrier 330 ± 3 kJ/mol   reaction energy 209 ± 3 kJ/mol